Substituent effects on [R]CC(=O)C=C with phosphaethene (addition), computed (electronic energies, gas phase; relative to separate molecules; lowest routes found; machine-learned potential, ±3 kJ/mol)

R = methoxycarbonyl: C=CC(=O)CC(=O)OC.C=P → C=PCCC(=O)CC(=O)OC

| R | barrier relative to R = H (kJ/mol) | reaction energy (kJ/mol) |
|---|---|---|
| phenyl | -15 | -113 |
| aminomethyl | -15 | -114 |
| cyclopropyl | -10 | -114 |
| formyl | -9 | -111 |
| H | 0 | -113 |
| methoxycarbonyl | 2 | -114 |
(R = H: 103 kJ/mol)